Calculated reactions, lowest barriers found (gas phase, no zero-point energy; products apart; closed-shell steps only; machine-learned potential)

product, barrier, reaction energy (kJ/mol)

Reactions of C#C[C@H](C=C)[C@](C)(S)OC
C#CC(C=C)C(C)=S.CO	160 ± 3	61 ± 3
COC(C)(S)C1=CCC=C1	288 ± 3	-156 ± 3


Reactions of CCN[C@H](CC)[C@H](C)O
C.C=N[C@H](CC)[C@H](C)O	383 ± 9	66 ± 3
CC=O.CCCNCC	394 ± 3	73 ± 3
C.CCNC(C=O)CC	396 ± 3	57 ± 3
CC.CC/N=C/C(C)O	432 ± 3	61 ± 3


Reactions of CN(C(N)[SiH3])C(C)(C)S
C[NH+](C(N)[SiH3])C(C)(C)[S-]	109 ± 3	52 ± 3
C=C(C)N(C)C(N)[SiH3].S	140 ± 3	52 ± 3
CNC(C)(C)S.N=C[SiH3]	213 ± 3	53 ± 3
C=C(C)S.CNC(N)[SiH3]	285 ± 3	65 ± 3


Reactions of CC1C/C(=C/O)CN=C1C=O
CC1C/C(=C/O)C=[NH+]/C1=C/[O-]	248 ± 3	40 ± 3
CC1[C]NC/C(=C\O)C1.[C-]#[O+]	256 ± 3	169 ± 3
C/C=C(C=O)/N=C\C(C)=C/O	433 ± 9	87 ± 3